Computed reactions and their energies (gas phase, electronic energies; products apart; ±0.5 kcal/mol)

{
  "reactant": "CN(C)CC(=N)O",
  "reactions_kcal_mol": [
    {
      "product": "CN(C)CC(N)=O",
      "reaction_energy": -12.2,
      "type": "[1,3] hydrogen shift"
    },
    {
      "product": "C=C(N)O.C=NC",
      "reaction_energy": 27.1
    },
    {
      "product": "CN(C)C=C=N.O",
      "reaction_energy": 39.3,
      "type": "loss of water"
    },
    {
      "product": "CN(C)C.N=C=O",
      "reaction_energy": 6.3,
      "type": "loss of isocyanic acid"
    },
    {
      "product": "CN1CC(N)(O)C1",
      "reaction_energy": 16.1
    },
    {
      "product": "CN(C)C.N#CO",
      "reaction_energy": 30.9
    }
  ]
}

{
  "reactant": "N=C(O)CN",
  "reactions_kcal_mol": [
    {
      "product": "NCC(N)=O",
      "reaction_energy": -12.1,
      "type": "[1,3] hydrogen shift"
    },
    {
      "product": "N#CCN.O",
      "reaction_energy": 11.1,
      "type": "loss of water"
    },
    {
      "product": "N.N=C1CO1",
      "reaction_energy": 44.7,
      "type": "loss of ammonia"
    },
    {
      "product": "NC1(O)CN1",
      "reaction_energy": 23.9
    },
    {
      "product": "CN.N=C=O",
      "reaction_energy": 7.1,
      "type": "loss of methylamine"
    },
    {
      "product": "N=C=CN.O",
      "reaction_energy": 40.0,
      "type": "loss of water"
    }
  ]
}

{
  "reactant": "N=C(O)CC1CC1",
  "reactions_kcal_mol": [
    {
      "product": "NC(=O)CC1CC1",
      "reaction_energy": -10.6,
      "type": "[1,3] hydrogen shift"
    },
    {
      "product": "N#CCC1CC1.O",
      "reaction_energy": 9.4,
      "type": "loss of water"
    },
    {
      "product": "CC1CC1.N=C=O",
      "reaction_energy": 5.6,
      "type": "loss of isocyanic acid"
    }
  ]
}

{
  "reactant": "N=C(O)CC1CCC1",
  "reactions_kcal_mol": [
    {
      "product": "NC(=O)CC1CCC1",
      "reaction_energy": -11.0,
      "type": "[1,3] hydrogen shift"
    },
    {
      "product": "CC1CCC1.N=C=O",
      "reaction_energy": 4.9,
      "type": "loss of isocyanic acid"
    },
    {
      "product": "N/C(O)=C/C1CCC1",
      "reaction_energy": 12.5,
      "type": "[1,3] hydrogen shift"
    },
    {
      "product": "CC1CCC1.N#CO",
      "reaction_energy": 29.6
    },
    {
      "product": "O/N=C\\CC1CCC1",
      "reaction_energy": 41.4
    }
  ]
}